Loss of hydrogen fluoride: 6 computed examples (gas phase, electronic energies; products apart; closed-shell steps only; ±0.5 kcal/mol)

reaction energy in kcal/mol
- C=C(S[C@@H](O)F)[C@]1(O)CO1 → C=C(SC=O)C1(O)CO1.F: +4.5
- CC(F)([SiH3])C=N → C=C([SiH3])C=N.F: +6.2
- [C-]#[N+]CCF → F.[C-]#[N+]C=C: +11.2
- C=C(F)C[SiH2]NCC → C=C=C[SiH2]NCC.F: +24.1
- CC1(OCF)CCCC1 → C[C@@]12CC[C@@H](CO1)C2.F: +2.2
- CC(F)N(C)N → CC1CN1N.F: +25.6